[1,3] hydrogen shift, calculated (electronic energies, gas phase; closed-shell steps only; from a machine-learned potential)

reaction energy, barrier in kcal/mol
- CC(=O)[OH+]CC(C)C → CC(=[OH+])OCC(C)C: -18.3 ± 0.3, 28.4 ± 0.3
- C/N=C(/N)C(C)CCN → CNC(=N)C(C)CCN: -2.1 ± 0.6, 45.0 ± 0.6
- CC(C)N(C)C(N)=O → CC(C)N(C)C(=N)O: +15.3 ± 0.6, 45.0 ± 0.6
- N/N=N/C(Br)=C1\CN1 → N=NN/C(Br)=C1\CN1: +2.4 ± 0.6, 40.9 ± 0.6
- N[C@@]1(O)C[C@]1(O)NO → N[C@@]1(O)C[C@]1([O-])[NH2+]O: +19.4 ± 0.6, 49.9 ± 0.6
- CC(O)/N=C(/O)CBr → CC(O)NC(=O)CBr: -17.3 ± 0.6, 34.1 ± 0.6
- CC(=O)C(=O)C=C=S → CC(=O)C(O)=C=C=S: +12.4 ± 0.6, 55.3 ± 0.6
- CC(C)=C(O)N(C)C(C)N=O → CC(C)C(=O)N(C)C(C)N=O: -23.6 ± 0.8, 45.0 ± 0.8
- CC(CCl)=C(O)O → CC(CCl)C(=O)O: -23.2 ± 0.5, 52.3 ± 0.5
- CC(C)N(C)C(N)=O → CC(C)[NH+](C)C(=N)[O-]: +25.9 ± 0.6, 45.1 ± 0.6
- C[C@@H](Br)/C(=N\O)[C@@H](P)S → CC(Br)/C(NO)=C(/P)S: +10.1 ± 0.6, 60.8 ± 0.6
- CP1[C@@H]2CC(=S)C(=O)[C@@]21C → CP1[C@@H]2C=C(S)C(=O)[C@@]21C: -8.1 ± 0.7, 61.1 ± 0.7
- CC(=O)C1(C(C)=O)CCCO1 → C=C(O)C1(C(C)=O)CCCO1: +9.4 ± 0.4, 70.7 ± 0.5
- C=CNNC#CC(C)O → C/C=N/NC#CC(C)O: -12.5 ± 0.6, 58.5 ± 0.6
- CC1=C=C(O)N=CPC1 → C=C1C=C(O)N=CPC1: -26.4 ± 0.6, 61.2 ± 0.6
- C/C=C/C=C=C(C)O → C=C(O)/C=C\C=C\C: -14.3 ± 0.3, 63.8 ± 0.3
- C#CC([SiH3])/C(C)=C\O → C#C[C@@H]([SiH3])[C@H](C)C=O: -4.6 ± 0.6, 70.4 ± 0.6
- CC(Cl)NC(=N)CCN → CC(Cl)/N=C(/N)CCN: +0.7 ± 0.6, 47.5 ± 0.6